Computed reactions, easiest found (gas phase, electronic energies; products apart; closed-shell steps only)

CC1=C=C(O)[SiH]1O

| product | reaction energy (eV) | barrier (eV) | kind |
|---|---|---|---|
| CC1=CC(=O)[SiH]1O | -2.43 ± 0.02 | 0.87 ± 0.02 | [1,3] hydrogen shift |
| C/C(C#CO)=[SiH]/O | 0.09 ± 0.02 | 1.05 ± 0.02 | ring opening |
| CC#C/C(O)=[SiH]/O | -0.11 ± 0.02 | 1.25 ± 0.09 | ring opening |
| CC#C/C(O)=[SiH]\O | -0.11 ± 0.02 | 1.62 ± 0.02 | ring opening |
| CC1=C2[C@H](O)[Si@@]12O | -0.79 ± 0.02 | 1.88 ± 0.02 |  |

CC(CO)c1ccco1

| product | reaction energy (eV) | barrier (eV) | kind |
|---|---|---|---|
| C=C(C)c1ccco1.O | 0.35 ± 0.02 | 3.10 ± 0.02 | loss of water |
| C[C@H]1CO[C@]12C=CCO2 | 0.92 ± 0.02 | 3.15 ± 0.02 |  |
| C[C@H]1CO[C@H]2C=CO[C@H]12 | 1.36 ± 0.02 | 3.47 ± 0.09 |  |
| CC(=C=C/C=C\O)CO | 1.57 ± 0.02 | 3.68 ± 0.02 |  |
| C/C(CO)=C1/C=CCO1 | 0.62 ± 0.02 | 3.89 ± 0.02 | [1,5] hydrogen shift |
| CC(C=C=CC=O)CO | 1.33 ± 0.02 | 3.93 ± 0.02 |  |
| C=O.CCc1ccco1 | 0.88 ± 0.02 | 4.03 ± 0.02 | loss of formaldehyde |